Computed reactions, easiest found (gas phase, electronic energies; machine-learned potential, ±0.4 kcal/mol)

# C1=NSN2CC=12
- [S-][N+]#CC1=NC1: reaction energy -47.2 kcal/mol   Ea = 4.9 kcal/mol  (ring opening)